Computed reactions, easiest found (gas phase, electronic energies; products apart; closed-shell steps only; ±2 kJ/mol)

reaction, barrier, reaction energy (kJ/mol)
CC1(F)CCN=C1Br>>CC1=CCN=C1Br.F  243  33
CC1(F)CCN=C1Br>>C=C1CCN=C1Br.F  246  55
CC1(F)CCN=C1Br>>CC1=C(Br)N=CC1.F  271  52
CC1(F)CCN=C1Br>>C.FC1=C(Br)N=CC1  355  120